Calculated start, saddle point and product (gas phase, no zero-point energy; from a machine-learned potential, ±0.03 eV)

C[C@H]1C(F)=CO[C@@H]2P[C@@H]21 → C[C@H]([C@@H]1C=P1)[C@@H](F)C=O

Reactant (Å):
C -0.92 -1.40 1.15
C -0.34 -0.04 0.79
C 1.14 -0.13 0.62
F 1.83 -0.36 1.76
C 1.81 -0.05 -0.53
O 1.23 0.17 -1.74
C -0.12 0.56 -1.73
P -0.65 2.24 -1.07
C -0.95 0.48 -0.50
H -1.99 -1.32 1.36
H -0.43 -1.81 2.04
H -0.78 -2.10 0.33
H -0.54 0.66 1.61
H 2.88 -0.16 -0.58
H -0.57 0.28 -2.67
H 0.52 2.38 -0.28
H -1.97 0.16 -0.66

Transition state (Å), 1.80 eV above it:
C -0.66 -1.47 0.89
C -0.44 0.04 0.79
C 1.02 0.42 0.65
F 1.76 0.22 1.79
C 1.68 -0.10 -0.52
O 1.06 -0.09 -1.63
C -0.38 0.70 -1.71
P -0.60 2.33 -1.06
C -1.14 0.65 -0.43
H -1.71 -1.69 1.02
H -0.12 -1.88 1.74
H -0.31 -1.97 -0.02
H -0.81 0.53 1.69
H 2.75 -0.30 -0.54
H -0.73 0.29 -2.65
H 0.96 1.54 0.39
H -2.18 0.36 -0.51

Product (Å), at 0.55 eV:
C -0.66 -1.43 0.69
C -0.42 0.08 0.69
C 1.06 0.43 0.60
F 1.66 0.20 1.83
C 1.88 -0.32 -0.42
O 1.49 -0.65 -1.51
C -0.87 1.00 -1.75
P -0.93 2.50 -1.06
C -1.29 0.77 -0.36
H -1.70 -1.63 0.90
H -0.05 -1.92 1.45
H -0.42 -1.86 -0.28
H -0.72 0.47 1.66
H 2.91 -0.55 -0.09
H -0.65 0.42 -2.63
H 1.18 1.50 0.38
H -2.34 0.53 -0.20

Changing bonds at start, saddle and product (Å; atoms numbered as listed): O6–C7 1.40, 1.64, 2.89; P8–H16 1.41, 2.27, 2.74; C3–H16 2.73, 1.15, 1.10


CCSSC(=S)OCl → CCSSC(=O)SCl ([1,3] shift of a group)

Reactant (Å):
C -0.87 2.09 0.83
C -0.74 0.59 0.61
S 0.97 0.12 0.98
S 0.93 -1.91 0.80
C 1.05 -2.29 -0.92
S 1.20 -3.83 -1.39
O 0.97 -1.18 -1.67
Cl 1.05 -1.43 -3.35
H -0.64 2.35 1.86
H -0.19 2.64 0.18
H -1.88 2.41 0.61
H -1.40 0.03 1.26
H -0.95 0.33 -0.43

Transition state (Å), 0.64 eV above it:
C -0.86 2.08 0.92
C -0.73 0.58 0.68
S 0.97 0.09 1.07
S 0.93 -1.90 0.77
C 1.03 -2.12 -1.02
S 1.19 -3.69 -1.48
O 0.94 -1.09 -1.72
Cl 1.03 -1.74 -3.72
H -0.65 2.33 1.96
H -0.17 2.63 0.28
H -1.87 2.40 0.68
H -1.40 0.01 1.32
H -0.91 0.33 -0.36

Product (Å), at -2.02 eV:
C -0.78 2.14 1.14
C -0.74 0.68 0.74
S 0.94 0.06 1.05
S 0.77 -1.89 0.53
C 0.92 -1.79 -1.26
S 1.36 -3.42 -1.84
O 0.74 -0.82 -1.93
Cl 1.05 -3.19 -3.81
H -0.51 2.27 2.19
H -0.09 2.73 0.54
H -1.78 2.53 1.00
H -1.43 0.08 1.33
H -0.95 0.55 -0.31

Changing bonds at start, saddle and product (Å; atoms numbered as listed): O7–Cl8 1.69, 2.10, 3.04; S6–Cl8 3.10, 2.97, 2.00